Addition, calculated reaction energy (electronic energies, gas phase; relative to separate molecules; closed-shell steps only; machine-learned potential, ±3 kJ/mol)

reaction energy in kJ/mol
C=C(C)/C=C/Cl.C[Si@H]1N[C@@H]1F | C[C@H](/C=C/Cl)CN1[C@H](F)[Si@H]1C | -60
CC(=S)C1NS1.CC/C=C\Cl | C=C(S[C@H](Cl)CCC)[C@@H]1NS1 | -68
C=C(PC)SC.CC1(C#N)CS1 | C/P=C(\C/N=C/C1(C)CS1)SC | -22
N#CCC=N.P/C=C/CC=S | N=CCC(=N)C(C=P)CC=S | -40
CC(F)=C=S.N[C@H]1[C@@H]2NO[C@H]12 | C/C(F)=C(\[S-])[NH2+][C@H]1[C@@H]2NO[C@@H]21 | -54
C1CC2=C(O1)S2.C=NCC1NO1 | C(=N\C[C@]12OCC[C@H]1S2)/[C@@H]1NO1 | -371
C[C@H]1CO[C@@H]1P.N=C(F)N=C=S | C[C@H]1CO[C@@]1(P)C(=S)/N=C(\N)F | -98
FC1(S)CC1=S.SC1=CC=CC1 | F[C@]1(S)C[C@@]1(S)SC1=CC=CC1 | -130
C=C(Cl)OCC.CCC1N=C1P | CCO[C@](C)(Cl)[C@@]1(P)N=C1CC | -125
C/N=C1\NS1.CC(S)=C(O)O | CC(=S)C(O)(O)N(C)C1NS1 | -94